Calculated relative energies of isomers, eV (gas phase, no zero-point energy; best shapes found; ±0.018 eV)

N=CCCC=N < C=CN/N=C/C < C=CNNC=C
0.00, 0.90, 1.33